Computed reactant, transition state and product (gas phase, no zero-point energy; from a machine-learned potential, ±0.7 kcal/mol)

NC(=S)C(S)(C=O)N=C=S → N#CS.NC(=S)C(=S)C=O

Start (Å)
N 1.2 -0.6 1.8
C -0.1 -0.3 1.4
S -1.3 -0.0 2.4
C -0.3 -0.2 -0.1
S -0.8 -1.8 -0.7
C -1.3 0.9 -0.4
O -2.2 0.8 -1.2
N 1.0 0.3 -0.7
C 1.3 0.5 -1.8
S 1.8 0.8 -3.3
H 1.9 -0.6 1.1
H 1.4 -0.7 2.8
H -1.6 -1.3 -1.6
H -1.2 1.8 0.2

Saddle point (Å), 29 kcal/mol above the start
N 1.0 -0.5 1.9
C -0.3 -0.5 1.5
S -1.6 -0.7 2.5
C -0.6 -0.4 0.1
S -0.6 -1.7 -0.9
C -1.3 0.9 -0.3
O -1.8 1.0 -1.4
N 1.5 0.9 -0.6
C 1.3 0.6 -1.7
S 0.9 0.0 -3.2
H 1.7 -0.1 1.2
H 1.2 -0.5 2.9
H -0.4 -0.9 -2.1
H -1.1 1.7 0.4

Product (Å), +13 kcal/mol from the start
N 0.9 -0.3 1.9
C -0.4 -0.4 1.7
S -1.6 -0.2 2.8
C -0.8 -0.6 0.3
S -0.5 -1.9 -0.6
C -1.7 0.6 -0.3
O -1.7 0.8 -1.5
N 2.3 0.2 -0.7
C 1.8 0.3 -1.8
S 1.1 0.4 -3.3
H 1.6 -0.3 1.1
H 1.2 -0.2 2.9
H -0.1 0.3 -2.8
H -2.2 1.2 0.4

Changing bonds at start, saddle and product (Å; atoms numbered as listed): C4–N8 1.46, 2.61, 3.41; S5–H13 1.34, 1.48, 3.21; S10–H13 4.36, 1.87, 1.35